Easiest reactions found, calculated (electronic energies, gas phase; reactants and products apart; machine-learned potential, ±0.02 eV)

reaction, reaction energy, barrier (eV)
C=C([SiH3])[C@H](C)[C@@H](C)O -> C=C1[SiH2]O[C@H](C)[C@H]1C.[H][H] | -0.42 | 1.71
C=C([SiH3])[C@H](C)[C@@H](C)O -> C/C=C(\C)[SiH3].CC=O | +0.59 | 1.93
C=C([SiH3])[C@H](C)[C@@H](C)O -> C/C=C(/C)[SiH3].CC=O | +0.61 | 1.96
C=C([SiH3])[C@H](C)[C@@H](C)O -> C/C=C(/C)[SiH3].C=CO | +1.01 | 2.60
C=C([SiH3])[C@H](C)[C@@H](C)O -> C[C@H]1O[C@](C)([SiH3])[C@@H]1C | +0.35 | 2.81
C=C([SiH3])[C@H](C)[C@@H](C)O -> C[C@H]1[C@@H]([SiH3])CO[C@@H]1C | -0.29 | 2.92
C=C([SiH3])[C@H](C)[C@@H](C)O -> C=CC(C)C(=C)[SiH3].O | +0.71 | 3.07
C=C([SiH3])[C@H](C)[C@@H](C)O -> C=C([SiH3])/C(C)=C/C.O | +0.53 | 3.18
C=C([SiH3])[C@H](C)[C@@H](C)O -> C=C([SiH3])CC.CC=O | +0.67 | 3.93
C=C([SiH3])[C@H](C)[C@@H](C)O -> C.C=C([SiH3])C(C)C=O | +0.55 | 3.99
C/C(S)=C1\CP1.CNC(N)[SiH3] -> CN([C@H](N)[SiH3])[C@@](C)(S)[C@H]1CP1 | -0.90 | 1.86